Calculated reaction energies (gas phase, no zero-point energy; reactants and products apart; closed-shell steps only)

C=C(N)CNC(=C)/N=C/CC
* C=C(N)CCC(=N)/N=C/CC, ΔE = -11 ± 1 kcal/mol
* C=C1NCC(=N)CC(CC)N1, ΔE = -12 ± 1 kcal/mol
* C=C(N)C/N=C(C)\N=C\CC, ΔE = -5 ± 1 kcal/mol

* * *

CC1=CN(C)C1CS
* C/N=C/C(C)=C\CS, ΔE = -18 ± 1 kcal/mol
* C.CC1=CN=C1CS, ΔE = +37 ± 1 kcal/mol

* * *

NOC1C(F)[NH+]1[BH2-]C(=O)CN=S
* NOC1C(F)[NH+]1[BH2-]C(=O)/C=N\S, ΔE = -14 ± 2 kcal/mol
* NO/C(=C\F)NBC(O)CN=S, ΔE = -25 ± 2 kcal/mol
* NOC(CF)NBC(=O)CN=S, ΔE = -40 ± 2 kcal/mol

* * *

C=C(C)C(O)=S.[C-]#[N+]CNC=N
* [CH]N(CNC=N)CC(=C)C(O)=S, ΔE = +17 ± 1 kcal/mol
* [C-]#[N+]C(C/C(C)=C(/O)S)NC=N, ΔE = -10 ± 1 kcal/mol
* C=C(C)C(=O)S[C]NCNC=N, ΔE = -1 ± 1 kcal/mol

* * *

C[C@H]1C[C@](C)(S)C1=S
* C[C@H]1CC(=S)[C@]1(C)S, ΔE = +2 ± 1 kcal/mol
* CC(=S)C(=S)C(C)C, ΔE = -4 ± 1 kcal/mol

* * *

C=CO[BH2-][NH2+]CCCON
* BNCCCON.CC=O, ΔE = +9 ± 1 kcal/mol